Isomers, calculated energies in eV (electronic energies, gas phase; best shapes found; ±0.02 eV)

CP1[C@H]2N=CC[C@H]21 < CP1C2CC=CN21 < C=PC1CC=NC1 < CP1[C@H]2C=N[C@@H]1C2
0.00, 0.17, 0.27, 0.56

C=C=C(C)C/N=C(/C)Cl < C=NC(C)(Cl)CC#CC < CC1=C=CC(C)(Cl)NC1 < CC1=C2CC(C)(Cl)N2C1
0.00, 0.15, 0.68, 1.21